Easiest reactions found, calculated (gas phase, no zero-point energy; products apart; closed-shell steps only; machine-learned potential)

**C=C1CN=C(C)CO1**
* C=C=O.C=NC(=C)C, ΔE = 27 ± 1 kcal/mol   activation energy 58 ± 1 kcal/mol  (retro-[4+2] cycloaddition)
* C=C1COC(=C)CN1, ΔE = 7 ± 1 kcal/mol   activation energy 68 ± 1 kcal/mol  ([1,3] hydrogen shift)
* CC1=NCCC(=O)C1, ΔE = -23 ± 1 kcal/mol   activation energy 75 ± 2 kcal/mol
* C#CC/N=C(/C)CO, ΔE = 32 ± 1 kcal/mol   activation energy 80 ± 1 kcal/mol
* C=C=C/N=C(/C)CO, ΔE = 30 ± 1 kcal/mol   activation energy 83 ± 1 kcal/mol

**CNCC(N)=S**
* CNCC(=N)S, ΔE = 11 ± 1 kcal/mol   activation energy 40 ± 1 kcal/mol  ([1,3] hydrogen shift)
* CN.N=C1CS1, ΔE = 39 ± 1 kcal/mol   activation energy 45 ± 1 kcal/mol  (loss of methylamine)
* CN/C=C(\N)S, ΔE = 16 ± 1 kcal/mol   activation energy 57 ± 1 kcal/mol  ([1,3] hydrogen shift)
* C=C(N)S.C=N, ΔE = 34 ± 1 kcal/mol   activation energy 63 ± 1 kcal/mol
* N=C=S.[CH2-][NH2+]C, ΔE = 81 ± 1 kcal/mol   activation energy 77 ± 1 kcal/mol
* NC1(S)CNC1, ΔE = 25 ± 1 kcal/mol   activation energy 86 ± 1 kcal/mol
* CNC.N=C=S, ΔE = 20 ± 1 kcal/mol   activation energy 95 ± 1 kcal/mol  (loss of dimethylamine)